Computed reactions and barriers (gas phase, electronic energies; relative to separate molecules; from a machine-learned potential, ±0.6 kcal/mol)

C1=[CH:3]C[CH:4]=C1.OCC[N:2]=[CH2:1] → OCC[N:2]1[CH2:1][C@@H:3]2C=C[C@H:4]1C2 ([4+2] cycloaddition): formed C1-C3, N2-C4; barrier 21.8 kcal/mol, ΔE = -15.3 kcal/mol

* * *

CN(C)C[N:2]=[CH2:1].C[SH:3] → CN(C)C[NH:2][CH2:1][S:3]C (addition): broken S3-H4; formed C1-S3, N2-H4; barrier 25.9 kcal/mol, ΔE = -19.6 kcal/mol

CN(C)C[N:2]=[CH2:1].C[SH:3] → CN(C)C[N:2]([CH3:1])[S:3]C (addition): broken S3-H4; formed C1-H4, N2-S3; barrier 73.7 kcal/mol, ΔE = -11.9 kcal/mol